Calculated barriers for different R in [R]C(N)(O)COC(C)=O (loss of water) (gas phase, electronic energies; closed-shell steps only; lowest routes found; from a machine-learned potential, ±0.8 kcal/mol)

R = fluoro: CC(=O)OCC(N)(O)F → CC(=O)OCC(=N)F.O

barrier, kcal/mol
CC(=O)OCC(N)O → CC(=O)OCC=N.O: 56.9
CC(=O)OC[C@@](N)(O)[C@H]1CO1 → CC(=O)OCC(=N)C1CO1.O: 59.3
CC(=O)OCC(N)(O)C(N)=O → CC(=O)OCC(=N)C(N)=O.O: 59.9
CC(=O)OCC(N)(O)F → CC(=O)OCC(=N)F.O: 63.0
CC(=O)OCC(N)(O)S(C)(=O)=O → CC(=O)OCC(=N)S(C)(=O)=O.O: 67.6